Substituent effects on [R]C=CNCC=C, computed (electronic energies, gas phase; closed-shell steps only; lowest routes found; from a machine-learned potential, ±3 kJ/mol)

R = ethynyl: C#C/C=C/NCC=C → C#CC1C=NCCC1

barrier, reaction energy (kJ/mol)
- ethynyl  257  -80
- cyano  266  -69
- vinyl  266  -77
- carboxy  271  -68
- dihydroxyboryl  271  -57
- cyanomethyl  287  -96